Computed reactant, transition state and product (gas phase, electronic energies; from a machine-learned potential, ±0.03 eV)

CCC(CCl)SCS → C=S.CCC(S)CCl

Reactant (Å):
C 0.939 -1.317 1.460
C -0.321 -1.416 0.617
C -0.479 -0.273 -0.381
C -1.652 -0.476 -1.320
Cl -3.221 -0.439 -0.462
S -0.620 1.360 0.417
C 1.064 1.970 0.202
S 1.605 2.223 -1.508
H 0.921 -0.418 2.074
H 1.028 -2.174 2.125
H 1.831 -1.289 0.832
H -0.310 -2.350 0.047
H -1.202 -1.448 1.258
H 0.407 -0.209 -1.020
H -1.589 -1.448 -1.802
H -1.690 0.309 -2.069
H 1.110 2.904 0.755
H 1.785 1.279 0.637
H 0.616 3.060 -1.842

Transition state (Å), 1.79 eV above it:
C 0.779 -1.321 1.567
C -0.354 -1.370 0.554
C -0.322 -0.233 -0.458
C -1.389 -0.336 -1.528
Cl -3.036 -0.151 -0.860
S -0.462 1.388 0.379
C 1.273 1.988 0.172
S 1.368 2.343 -1.582
H 0.718 -0.428 2.191
H 0.735 -2.184 2.228
H 1.750 -1.323 1.073
H -0.295 -2.298 -0.019
H -1.321 -1.374 1.060
H 0.637 -0.163 -0.982
H -1.343 -1.317 -1.995
H -1.254 0.436 -2.280
H 1.325 2.862 0.819
H 1.949 1.217 0.545
H -0.533 2.116 -0.865

Product (Å), at +0.90 eV:
C 0.690 -1.248 1.211
C -0.541 -1.264 0.319
C -0.712 0.014 -0.496
C -1.772 -0.104 -1.575
Cl -3.393 -0.467 -0.910
S -0.969 1.495 0.529
C 2.770 1.911 0.218
S 2.960 1.225 -1.228
H 0.619 -0.458 1.955
H 0.801 -2.196 1.733
H 1.593 -1.080 0.621
H -0.475 -2.098 -0.385
H -1.441 -1.429 0.913
H 0.227 0.233 -1.013
H -1.536 -0.922 -2.252
H -1.868 0.822 -2.131
H 3.500 2.611 0.609
H 1.909 1.701 0.848
H -2.137 1.106 1.052

Bond lengths, start to saddle to product (Å; atoms in order): S6-C7 1.80, 1.85, 3.77; S8-H19 1.34, 2.04, 5.58; S6-H19 3.08, 1.44, 1.34


CC[C@H]1CS[C@@H](F)CO1 → CCC1CSC=CO1.F (loss of hydrogen fluoride)

Reactant (Å):
C -0.530 0.547 -2.626
C 0.405 0.977 -1.505
C 0.384 0.018 -0.332
C 1.397 0.405 0.730
S 1.417 -0.766 2.109
C -0.345 -0.807 2.425
F -0.762 0.332 3.095
C -1.167 -0.961 1.161
O -0.931 0.045 0.207
H -0.258 -0.440 -2.999
H -1.558 0.503 -2.273
H -0.483 1.244 -3.461
H 1.430 1.038 -1.875
H 0.132 1.969 -1.142
H 0.604 -1.001 -0.679
H 2.405 0.392 0.315
H 1.182 1.406 1.104
H -0.514 -1.661 3.082
H -2.222 -0.891 1.422
H -0.961 -1.953 0.742

Transition state (Å), 2.56 eV above it:
C -0.405 0.395 -2.703
C 0.475 0.932 -1.585
C 0.427 0.061 -0.346
C 1.368 0.579 0.727
S 1.360 -0.483 2.194
C -0.166 -1.157 2.101
F -1.454 -0.139 3.482
C -1.185 -0.829 1.153
O -0.904 0.091 0.137
H -0.086 -0.604 -3.001
H -1.442 0.339 -2.380
H -0.354 1.039 -3.579
H 1.512 1.001 -1.918
H 0.157 1.938 -1.303
H 0.701 -0.972 -0.601
H 2.401 0.586 0.382
H 1.077 1.585 1.025
H -0.351 -1.970 2.785
H -1.734 -0.316 2.116
H -1.767 -1.684 0.813

Product (Å), at +0.14 eV:
C -0.292 0.345 -2.769
C 0.446 0.875 -1.549
C 0.468 -0.114 -0.403
C 1.230 0.419 0.801
S 1.400 -0.842 2.080
C -0.245 -1.428 1.999
F -1.370 1.287 3.045
C -1.125 -1.128 1.031
O -0.900 -0.375 -0.070
H 0.154 -0.587 -3.117
H -1.336 0.152 -2.535
H -0.252 1.062 -3.588
H 1.482 1.106 -1.808
H -0.012 1.800 -1.197
H 0.919 -1.059 -0.724
H 2.239 0.701 0.508
H 0.719 1.292 1.208
H -0.557 -2.075 2.804
H -1.189 0.443 2.707
H -2.146 -1.480 1.075

Bond lengths, start to saddle to product (Å; atoms in order): C6-F7 1.39, 2.14, 3.12; C8-H19 1.09, 1.22, 2.30; F7-H19 2.54, 1.41, 0.93